Calculated reaction path (gas phase, no zero-point energy; from a machine-learned potential, ±0.7 kcal/mol)

C=CN1C(F)=C/C1=C\C → C=C/N=C(\F)C=C=CC (ring opening)

Start (Å)
C -1.520 1.960 -1.824
C -0.952 1.540 -0.693
N -1.098 0.263 -0.131
C -1.324 -0.913 -0.882
F -2.322 -1.079 -1.712
C -0.323 -1.662 -0.384
C 0.052 -0.477 0.408
C 0.980 -0.076 1.267
C 2.102 -0.947 1.732
H -1.381 2.982 -2.138
H -2.138 1.317 -2.432
H -0.356 2.202 -0.081
H -0.032 -2.694 -0.421
H 0.910 0.931 1.657
H 2.056 -1.098 2.810
H 2.069 -1.922 1.249
H 3.067 -0.490 1.508

Saddle point (Å), 29.3 kcal/mol above the start
C -1.748 2.007 -1.988
C -1.110 1.653 -0.868
N -1.163 0.421 -0.198
C -1.259 -0.752 -0.806
F -1.854 -0.930 -1.973
C -0.558 -1.695 -0.064
C 0.111 -0.801 0.751
C 1.067 -0.304 1.501
C 2.411 -0.966 1.648
H -1.663 3.026 -2.337
H -2.373 1.326 -2.545
H -0.527 2.382 -0.321
H -0.688 -2.757 0.039
H 0.875 0.619 2.032
H 2.588 -1.253 2.684
H 2.475 -1.857 1.028
H 3.207 -0.283 1.352

Product (Å), -10.1 kcal/mol from the start
C -2.142 2.059 -2.279
C -0.925 1.895 -1.759
N -0.553 0.923 -0.817
C -0.811 -0.296 -0.965
F -1.442 -0.792 -2.055
C -0.474 -1.372 -0.030
C 0.220 -1.165 1.067
C 0.926 -0.965 2.144
C 2.424 -1.049 2.191
H -2.336 2.893 -2.937
H -2.954 1.388 -2.048
H -0.132 2.597 -1.978
H -0.825 -2.361 -0.288
H 0.399 -0.715 3.058
H 2.740 -1.814 2.899
H 2.831 -1.289 1.212
H 2.844 -0.099 2.520

Changing bonds at start, saddle and product (Å; atoms numbered as listed): N3–C7 1.47, 2.01, 2.92


CB1CCOCC1O → C[BH-]1CC=[O+]CC1O (hydrogen shift)

Start (Å)
C -0.775 -0.014 2.170
B -0.444 0.025 0.644
C -1.055 1.081 -0.345
C -0.279 1.110 -1.656
O 1.110 0.976 -1.387
C 1.456 -0.359 -1.066
C 0.517 -1.011 -0.034
O 1.322 -1.849 0.796
H -0.879 -1.022 2.576
H 0.085 0.429 2.689
H -1.655 0.564 2.450
H -2.117 0.859 -0.513
H -1.034 2.065 0.132
H -0.397 2.052 -2.185
H -0.603 0.303 -2.325
H 2.450 -0.326 -0.626
H 1.499 -0.953 -1.985
H -0.195 -1.649 -0.594
H 0.855 -1.996 1.620

Saddle point (Å), 25.6 kcal/mol above the start
C -0.748 0.627 1.958
B -0.187 0.294 0.497
C -1.279 0.574 -0.756
C -0.047 1.080 -1.257
O 0.838 0.308 -1.877
C 0.777 -1.069 -1.401
C 0.586 -1.069 0.108
O 1.880 -1.190 0.715
H 0.019 0.530 2.728
H -1.137 1.644 2.027
H -1.562 -0.051 2.219
H -1.667 -0.334 -1.194
H -2.021 1.324 -0.521
H 0.702 1.164 0.248
H 0.141 2.135 -1.394
H 1.726 -1.507 -1.692
H -0.038 -1.573 -1.918
H -0.005 -1.956 0.366
H 1.884 -0.646 1.505

Product (Å), 19.2 kcal/mol from the start
C -1.037 0.273 1.903
B 0.006 0.388 0.701
C -1.187 0.779 -0.777
C -0.054 1.116 -1.464
O 0.855 0.282 -1.911
C 0.723 -1.052 -1.359
C 0.743 -0.952 0.160
O 2.103 -1.010 0.609
H -0.486 -0.034 2.797
H -1.526 1.217 2.144
H -1.812 -0.476 1.732
H -1.619 -0.207 -0.838
H -1.847 1.585 -0.502
H 0.800 1.298 0.806
H 0.228 2.150 -1.612
H 1.579 -1.599 -1.738
H -0.198 -1.497 -1.736
H 0.251 -1.851 0.545
H 2.338 -0.126 0.898

Bond lengths, start to saddle to product (Å; atoms in order): C4–H14 1.09, 1.68, 2.43; B2–H14 3.48, 1.27, 1.21


C=C[C@@H](CC(=O)O)S/C=C/[C@@H]1CO1 → O=C(O)C/C=C/C[C@H](C=S)[C@@H]1CO1 ([3,3] sigmatropic shift)

Start (Å)
C -0.995 1.649 1.300
C 0.068 0.862 1.457
C 1.193 0.794 0.478
S 1.368 -0.886 -0.211
C -0.169 -1.022 -1.028
C -0.767 -2.187 -1.289
C 2.536 1.136 1.127
C 2.542 2.530 1.694
O 2.810 2.823 2.828
O 2.211 3.448 0.761
C -2.021 -2.262 -2.056
C -2.939 -3.393 -1.908
O -2.096 -3.291 -3.054
H -1.788 1.674 2.034
H -1.092 2.293 0.436
H 0.156 0.221 2.327
H 1.009 1.478 -0.352
H -0.606 -0.090 -1.371
H -0.339 -3.123 -0.952
H 3.328 1.065 0.380
H 2.759 0.449 1.939
H 2.236 4.305 1.206
H -2.436 -1.311 -2.374
H -3.994 -3.246 -2.097
H -2.682 -4.191 -1.221

Saddle point (Å), 24.8 kcal/mol above the start
C -1.047 -0.003 0.356
C 0.171 0.165 1.013
C 1.230 0.839 0.406
S 1.859 -0.760 -1.059
C 0.344 -0.885 -1.748
C -0.714 -1.461 -1.045
C 2.512 1.092 1.160
C 2.423 2.360 1.972
O 2.590 2.448 3.158
O 2.133 3.425 1.194
C -2.047 -1.562 -1.690
C -3.175 -2.219 -1.030
O -2.460 -2.878 -2.075
H -1.852 -0.507 0.876
H -1.367 0.758 -0.342
H 0.395 -0.460 1.870
H 0.991 1.577 -0.348
H 0.104 -0.261 -2.605
H -0.481 -2.245 -0.335
H 3.340 1.204 0.460
H 2.733 0.274 1.839
H 2.094 4.190 1.782
H -2.265 -0.800 -2.432
H -4.186 -1.924 -1.278
H -3.030 -2.644 -0.043

Product (Å), -0.6 kcal/mol from the start
C -0.874 -0.099 -0.131
C 0.298 0.185 0.751
C 1.084 1.254 0.633
S 1.886 -1.837 -1.842
C 0.402 -1.218 -1.950
C -0.695 -1.399 -0.946
C 2.275 1.502 1.510
C 2.146 2.770 2.312
O 2.238 2.858 3.506
O 1.914 3.840 1.520
C -1.989 -1.742 -1.640
C -2.942 -2.672 -1.042
O -2.110 -3.071 -2.135
H -1.778 -0.214 0.474
H -1.045 0.739 -0.811
H 0.524 -0.557 1.511
H 0.873 1.999 -0.126
H 0.146 -0.576 -2.794
H -0.426 -2.217 -0.275
H 3.171 1.601 0.893
H 2.423 0.684 2.209
H 1.838 4.600 2.111
H -2.373 -0.983 -2.318
H -3.995 -2.590 -1.276
H -2.696 -3.135 -0.093

Bond lengths, start to saddle to product (Å; atoms in order): C3–S4 1.82, 2.26, 4.04; C1–C6 4.63, 2.05, 1.54